Calculated reactions and barriers (gas phase, no zero-point energy; products apart; closed-shell steps only)

reactant: C[C@H:1]1[CH2:2][C:3](=N)[C@H:4]1F
product: C/[CH:1]=[CH:4]\F.N=[C:3]=[CH2:2]
bonds: broken C1–C2, C3–C4
barrier: 58.7 ± 0.6 kcal/mol
reaction energy: 28.3 ± 0.5 kcal/mol

reactant: C[C@H:1]1[CH2:2][C:3](=N)[C@H:4]1F
product: C[CH:1]=[CH2:2].N=[C:3]=[CH:4]F
bonds: broken C1–C4, C2–C3
barrier: 61.7 ± 0.5 kcal/mol
reaction energy: 41.5 ± 0.5 kcal/mol

reactant: C[C@@H]1C[C:1](=[NH:2])[C@@H:3]1F
product: CC(C[C:1]#[N:2])[CH2:3]F
bonds: broken C1–C3, N2–H4; formed C3–H4
barrier: 69.7 ± 2.1 kcal/mol
reaction energy: -22.1 ± 0.5 kcal/mol

reactant: C[C@@H]1[C@H](F)C(=[NH:2])[CH2:1]1
product: C[C@@H]1[C@H](F)C([NH2:2])=[CH:1]1
bonds: broken C1–H3; formed N2–H3
barrier: 81.0 ± 0.5 kcal/mol
reaction energy: 2.7 ± 0.5 kcal/mol

reactant: C[C@H]1[C@@H](F)[C:2](=[NH:3])[CH2:1]1
product: CC(C(F)[C:2]#[N:3])[CH3:1]
bonds: broken C1–C2, N3–H4; formed C1–H4
barrier: 86.5 ± 0.5 kcal/mol
reaction energy: -18.8 ± 0.5 kcal/mol